Easiest reactions found, calculated (gas phase, no zero-point energy; reactants and products apart; closed-shell steps only; from a machine-learned potential)

reaction, barrier, reaction energy (kcal/mol)
C#CN(C)C#C.C=C/C(O)=C\O >> C#CN(C)C1=CC(O)C(O)=CC1  25.8 ± 0.9  -75.2 ± 0.8
C[N+]1([BH2-]COBN)NC1=O >> CNBCOBN.N=C=O  24.4 ± 0.7  -69.8 ± 0.7
C=C(Cl)C(=O)O >> CC1(Cl)OC1=O  64.4 ± 0.4  23.5 ± 0.4
C=C(Cl)C(=O)O >> C=CCl.O=C=O  71.8 ± 0.4  -6.3 ± 0.4
C=C(Cl)C(=O)O >> C#CC(=O)O.Cl  85.6 ± 0.4  33.8 ± 0.4
C=C(Cl)C(=O)O >> C=C(O)C(=O)Cl  99.5 ± 0.4  5.8 ± 0.4
C=C1CC(C)CN=C1C >> CC1=C(C)N=CC(C)C1  62.2 ± 0.6  0.8 ± 0.6
C=C1CC(C)CN=C1C >> C=CC/N=C(/C)C(=C)C  63.3 ± 0.7  27.6 ± 0.6
C=C1CC(C)CN=C1C >> C=C1CC(C)C=[NH+][C-]1C  68.2 ± 0.6  28.0 ± 0.6
C=C1CC(C)CN=C1C >> C[C@@H]1CN=C2C[C@@]2(C)C1  79.5 ± 2.1  36.8 ± 0.6
C[C@@H]1C=N[C@@H]1NP >> C/C=C\N=C\NP  26.1 ± 0.5  -17.8 ± 0.5
C[C@@H]1C=N[C@@H]1NP >> CC(C=N)/C=N/P  48.5 ± 2.1  -8.1 ± 0.5
C[C@@H]1C=N[C@@H]1NP >> C[C@H]1[C@H]2NP[C@@H]1N2  49.0 ± 2.1  -8.2 ± 0.5
C[C@@H]1C=N[C@@H]1NP >> [C-]#[N+]C(CC)NP  79.5 ± 0.5  -6.2 ± 0.5
CN(C)C(C)(C#CBr)CN >> C=N.CC(=C=CBr)N(C)C  48.5 ± 0.7  10.7 ± 0.7
CN(C)C(C)(C#CBr)CN >> CC1(CN)[C-]=C(Br)[N+]1(C)C  49.8 ± 0.7  35.7 ± 0.7
CN(C)C(C)(C#CBr)CN >> C#CBr.C=C(CN)N(C)C  63.8 ± 0.7  23.9 ± 0.7
CN(C)C(C)(C#CBr)CN >> C[C@@]12CN[C@H](Br)[C-]1[N+]2(C)C  75.6 ± 2.1  19.0 ± 0.7
CN(C)C(C)(C#CBr)CN >> C=N.CC(C#CBr)N(C)C  92.1 ± 0.7  22.8 ± 0.7
C#CC(C)(N=C=CC)C(=C)N >> C=C(N)C(C)=C=CC(C)C#N  17.4 ± 0.8  -36.5 ± 0.8
C#CC(C)(N=C=CC)C(=C)N >> C#CC1(C)N=C(CC)NC1=C  54.4 ± 0.8  -33.1 ± 0.8
C#CC(C)(N=C=CC)C(=C)N >> C#CC1(C)N/C(=C/C)NC1=C  56.7 ± 0.8  -21.9 ± 0.8
C#CC(C)(N=C=CC)C(=C)N >> C=C=C(C)N=C=CC.C=C=N  64.5 ± 0.8  27.4 ± 0.8
C#CC(C)(N=C=CC)C(=C)N >> C#CC(C)(N=C=CC)C(C)=N  66.5 ± 0.8  -2.6 ± 0.8
C#C/C(N)=C(\C)C(CC)NC >> C#C.CCC(NC)C(C)=C=N  93.6 ± 0.8  37.2 ± 0.8